Computed reactant, transition state and product (gas phase, no zero-point energy; ±0.6 kcal/mol)

[SiH3][C@H]1C=C[C@H](c2ccco2)C=C1 → [SiH3]c1ccccc1.c1ccoc1

Reactant (Å):
C 0.326 -0.864 0.918
C 1.392 -0.174 1.326
C 2.082 0.854 0.487
C 1.284 1.223 -0.724
C 0.222 0.535 -1.144
C -0.338 -0.663 -0.416
Si 3.767 0.188 -0.050
C -1.818 -0.528 -0.245
C -2.603 -0.102 0.776
C -3.954 -0.170 0.301
C -3.882 -0.629 -0.971
O -2.585 -0.854 -1.324
H -0.113 -1.609 1.570
H 1.809 -0.378 2.305
H 2.288 1.748 1.087
H 1.616 2.083 -1.293
H -0.302 0.844 -2.039
H -0.180 -1.556 -1.033
H 3.568 -1.008 -0.888
H 4.566 -0.169 1.141
H 4.489 1.219 -0.824
H -2.259 0.222 1.742
H -4.852 0.083 0.836
H -4.618 -0.848 -1.720

Transition state (Å), 50.4 kcal/mol above it:
C 0.355 -1.934 0.531
C 1.407 -1.125 0.780
C 1.610 0.001 -0.120
C 1.302 -0.281 -1.516
C 0.254 -1.093 -1.765
C -0.530 -1.466 -0.564
Si 2.795 1.356 0.323
C -1.103 -0.045 0.023
C -1.878 0.024 1.195
C -2.929 0.932 0.963
C -2.812 1.321 -0.340
O -1.760 0.730 -0.935
H 0.087 -2.777 1.151
H 2.042 -1.259 1.647
H 0.070 0.401 0.132
H 1.862 0.196 -2.311
H -0.093 -1.338 -2.758
H -1.381 -2.108 -0.765
H 4.180 1.051 -0.104
H 2.793 1.544 1.788
H 2.392 2.618 -0.329
H -1.668 -0.520 2.099
H -3.694 1.245 1.652
H -3.401 1.975 -0.958

Product (Å), at -11.3 kcal/mol:
C 0.594 -2.041 0.483
C 1.629 -1.153 0.761
C 2.079 -0.245 -0.204
C 1.455 -0.251 -1.459
C 0.420 -1.135 -1.741
C -0.012 -2.032 -0.768
Si 3.485 0.922 0.163
C -1.509 0.952 0.404
C -2.360 0.622 1.405
C -3.676 0.911 0.917
C -3.511 1.390 -0.338
O -2.194 1.423 -0.673
H 0.256 -2.730 1.243
H 2.086 -1.166 1.742
H -0.440 0.903 0.296
H 1.773 0.448 -2.222
H -0.057 -1.116 -2.709
H -0.824 -2.711 -0.982
H 4.768 0.390 -0.339
H 3.592 1.104 1.624
H 3.237 2.224 -0.488
H -2.086 0.225 2.365
H -4.611 0.779 1.431
H -4.195 1.736 -1.091

Bond lengths, start to saddle to product (Å; atoms in order): C3–H15 1.10, 1.61, 2.81; C6–C8 1.50, 1.64, 3.54; C8–H15 4.88, 1.26, 1.07


CC#C/C(CC)=N\CCl → C=NC(=C=C(C)Cl)CC ([1,5] shift of a group)

Reactant (Å):
C -2.576 1.951 0.156
C -1.368 1.168 -0.069
C -0.376 0.502 -0.248
C 0.811 -0.295 -0.416
C 1.985 0.059 0.451
C 1.701 -0.257 1.917
N 0.902 -1.297 -1.211
C -0.261 -1.628 -1.994
Cl -1.338 -2.720 -1.068
H -2.333 2.996 0.333
H -3.110 1.572 1.025
H -3.239 1.891 -0.705
H 2.199 1.123 0.338
H 2.840 -0.510 0.092
H 0.841 0.304 2.277
H 1.494 -1.318 2.045
H 2.559 0.001 2.535
H -0.863 -0.763 -2.268
H 0.045 -2.186 -2.871

Transition state (Å), 37.7 kcal/mol above it:
C -2.833 1.177 -0.083
C -1.515 0.536 -0.117
C -0.265 0.666 0.017
C 0.917 0.019 -0.296
C 2.173 0.211 0.486
C 1.970 -0.186 1.949
N 0.898 -0.909 -1.259
C -0.114 -1.083 -2.054
Cl -2.071 -1.575 -0.561
H -2.705 2.247 0.078
H -3.420 0.760 0.734
H -3.372 0.993 -1.009
H 2.460 1.262 0.430
H 2.958 -0.387 0.025
H 1.169 0.401 2.396
H 1.705 -1.238 2.027
H 2.882 -0.014 2.518
H -0.691 -0.242 -2.433
H -0.230 -2.046 -2.531

Product (Å), at 5.0 kcal/mol:
C -2.734 0.635 0.272
C -1.691 -0.435 0.242
C -0.454 -0.312 -0.149
C 0.820 -0.314 -0.483
C 1.937 -0.049 0.486
C 1.469 0.212 1.908
N 1.251 -0.644 -1.792
C 0.640 -0.118 -2.774
Cl -2.257 -1.995 0.816
H -2.321 1.566 -0.107
H -3.086 0.786 1.292
H -3.589 0.345 -0.336
H 2.519 0.797 0.110
H 2.601 -0.914 0.448
H 0.809 1.077 1.950
H 0.922 -0.645 2.298
H 2.320 0.402 2.559
H -0.173 0.599 -2.644
H 0.934 -0.397 -3.778

Bond lengths, start to saddle to product (Å; atoms in order): C8–Cl9 1.79, 2.51, 4.98; C2–Cl9 4.02, 2.23, 1.76


C=C(O)C(C)(O)C(=C)S → C=C([S-])C(C)(O)C(C)=[OH+] ([1,5] hydrogen shift)

Reactant (Å):
C -1.776 0.161 1.524
C -1.135 -0.501 0.560
O -1.270 -1.847 0.441
C -0.161 0.117 -0.425
C -0.329 1.620 -0.578
O -0.476 -0.525 -1.660
C 1.266 -0.244 -0.001
C 2.074 -1.011 -0.738
S 1.890 0.460 1.495
H -2.429 -0.370 2.199
H -1.663 1.226 1.632
H -0.940 -2.094 -0.431
H 0.363 1.978 -1.342
H -0.103 2.149 0.343
H -1.349 1.837 -0.887
H 0.103 -0.168 -2.338
H 3.068 -1.256 -0.394
H 1.752 -1.416 -1.684
H 0.740 0.379 2.178

Transition state (Å), 25.7 kcal/mol above it:
C -1.222 0.072 1.771
C -1.075 -0.470 0.467
O -1.537 -1.652 0.178
C -0.158 0.170 -0.505
C -0.347 1.671 -0.663
O -0.407 -0.495 -1.733
C 1.280 -0.160 0.086
C 2.019 -1.056 -0.605
S 1.782 0.653 1.512
H -1.770 -0.561 2.459
H -1.556 1.106 1.769
H -1.237 -1.848 -0.731
H 0.384 2.033 -1.385
H -0.164 2.182 0.277
H -1.350 1.880 -1.031
H 0.380 -0.406 -2.276
H 3.029 -1.262 -0.290
H 1.653 -1.591 -1.470
H -0.082 0.228 2.058

Product (Å), at 24.9 kcal/mol:
C -1.086 -0.091 1.746
C -0.913 -0.455 0.342
O -1.508 -1.502 -0.118
C -0.060 0.319 -0.582
C -0.361 1.804 -0.621
O -0.269 -0.257 -1.872
C 1.349 -0.051 0.032
C 1.767 -1.308 -0.287
S 2.082 1.054 1.081
H -1.501 -0.915 2.317
H -1.751 0.774 1.802
H -1.273 -1.521 -1.078
H 0.374 2.289 -1.257
H -0.278 2.239 0.370
H -1.359 1.959 -1.030
H 0.601 -0.456 -2.231
H 2.731 -1.651 0.057
H 1.186 -1.984 -0.903
H -0.108 0.249 2.123

Bond lengths, start to saddle to product (Å; atoms in order): S9–H19 1.34, 1.99, 2.56; C1–H19 2.61, 1.19, 1.10